Calculated reactions (gas phase, no zero-point energy; products apart; closed-shell steps only; from a machine-learned potential)

FC/[CH:4]=C/[S:3][NH:2][CH3:1] → FC[CH2:4]C=[S:3].[CH2:1]=[NH:2] (fragmentation): broken C1–H5, N2–S3; formed C4–H5; barrier 174 ± 2 kJ/mol; ΔE = 50 ± 2 kJ/mol

C[C:4](C)=[CH:3]C(C=[C:2]=O)=[CH2:1] → C[C:4]1(C)[CH2:1]C2=C[C:2](=O)[CH:3]21 (rearrangement): formed C1–C4, C2–C3; barrier 217 ± 2 kJ/mol; ΔE = 121 ± 2 kJ/mol

CC(=CC(C=C=O)=[CH2:1])[CH3:2] → CC(/C=C(\C=C=O)[CH3:1])=[CH2:2] ([1,5] hydrogen shift): broken C2–H3; formed C1–H3; barrier 275 ± 2 kJ/mol; ΔE = -5 ± 2 kJ/mol

CC(C)=[CH:3]C(C=[C:2]=O)=[CH2:1] → CC(C)=[C:3]1/C(=C\[CH:2]=O)[CH2:1]1 (rearrangement): broken C3–H4; formed C1–C3, C2–H4; barrier 281 ± 9 kJ/mol; ΔE = 96 ± 2 kJ/mol

CC1[C:1](C)=C(Cl)[S:2][CH2:3]1 → C[C@@H]1[C@:1](C)(C(Cl)=[S:2])[CH2:3]1 ([1,3] shift of a group): broken S2–C3; formed C1–C3; barrier 269 ± 9 kJ/mol; ΔE = 86 ± 2 kJ/mol

CC1[C:1](C)=C(Cl)[S:2][CH2:3]1 → C[C@@H]1[C@@:1](C)(C(Cl)=[S:2])[CH2:3]1 ([1,3] shift of a group): broken S2–C3; formed C1–C3; barrier 273 ± 9 kJ/mol; ΔE = 84 ± 2 kJ/mol

CC1=C(Cl)[S:1][CH2:2][CH:3]1C → CC(C(Cl)=[S:1])=[C:3](C)[CH3:2] (rearrangement): broken S1–C2, C3–H4; formed C2–H4; barrier 301 ± 2 kJ/mol; ΔE = 62 ± 2 kJ/mol

C[C:1]1=C(Cl)[S:2][CH2:3][CH:4]1C → C[CH:1](C(Cl)=[S:2])[C:4](C)=[CH2:3] (rearrangement): broken S2–C3, C4–H5; formed C1–H5; barrier 331 ± 3 kJ/mol; ΔE = 65 ± 2 kJ/mol

C[C:1]1=[C:2](Cl)SCC1[CH3:3] → C[C@:1]12[C@H](CS[C@@H:2]1Cl)[CH2:3]2 (rearrangement): broken C3–H4; formed C1–C3, C2–H4; barrier 371 ± 9 kJ/mol; ΔE = 29 ± 2 kJ/mol

C[O:1][C:2](O)(C1CCC(=N)C1)[OH:3] → C[OH:1].N=C1CCC([C:2](O)=[O:3])C1 (loss of methanol): broken O1–C2, O3–H4; formed O1–H4; barrier 153 ± 3 kJ/mol; ΔE = 3 ± 3 kJ/mol

N=C1CCC([C:3](O)([O:2][CH3:1])[OH:4])C1 → N=C1CCC([C:3](O)=[O:4])C1.[CH2:1]=[O:2].[H:5][H:6] (fragmentation): broken C1–H5, O2–C3, O4–H6; formed H5–H6; barrier 271 ± 3 kJ/mol; ΔE = 125 ± 3 kJ/mol

CO[C:1](O)([OH:2])[CH:3]1CCC(=N)C1 → CO[C:1](O)=[O:2].N=C1CC[CH2:3]C1 (fragmentation): broken C1–C3, O2–H4; formed C3–H4; barrier 346 ± 3 kJ/mol; ΔE = -19 ± 3 kJ/mol

COC(O)(O)C1CC[C:1](=[NH:2])[CH2:3]1 → COC(O)(O)C(CC[C:1]#[N:2])[CH3:3] (rearrangement): broken C1–C3, N2–H4; formed C3–H4; barrier 395 ± 3 kJ/mol; ΔE = -10 ± 3 kJ/mol

CN(C#[C:2]CN)[NH2:1] → C[N+](/[C-]=[CH:2]/CN)=[NH:1] ([1,4] hydrogen shift): broken N1–H3; formed C2–H3; barrier 251 ± 2 kJ/mol; ΔE = 52 ± 2 kJ/mol

CN(N)C#[C:1][CH2:2][NH2:3] → CN(N)C#[CH:1].[CH2:2]=[NH:3] (fragmentation): broken C1–C2, N3–H4; formed C1–H4; barrier 329 ± 2 kJ/mol; ΔE = 101 ± 2 kJ/mol

C[Si](C)(C)O/C=C/C([CH3:1])=[O:2] → C[Si](C)(C)O/C=C/C(=[CH2:1])[OH:2] ([1,3] hydrogen shift): broken C1–H3; formed O2–H3; barrier 283 ± 3 kJ/mol; ΔE = 50 ± 3 kJ/mol

CC(=O)/[CH:1]=[CH:2]/[O:3][Si](C)(C)C → CC(=O)[C:1]#[CH:2].C[Si](C)(C)[OH:3] (fragmentation): broken C1–H4, C2–O3; formed O3–H4; barrier 342 ± 3 kJ/mol; ΔE = 149 ± 3 kJ/mol